Easiest reactions found, calculated (electronic energies, gas phase; products apart; closed-shell steps only; machine-learned potential)

{"reactant": "CS(=O)CO/C=C/CC(=O)O", "reactions_kcal_mol": [{"product": "C[S+](O)[CH-]O/C=C/CC(=O)O", "barrier": 54, "reaction_energy": 29, "error": 1, "type": "[1,3] hydrogen shift"}, {"product": "[CH2-][S+]1COC(CCC(=O)O)O1", "barrier": 67, "reaction_energy": 7, "error": 1}, {"product": "C[S+]1[CH-]OC(CCC(=O)O)O1", "barrier": 73, "reaction_energy": 40, "error": 1}, {"product": "C/C=C/OCS(C)=O.O=C=O", "barrier": 75, "reaction_energy": -5, "error": 1, "type": "loss of carbon dioxide"}, {"product": "CS(=O)CO/C=C/C=C=O.O", "barrier": 78, "reaction_energy": 37, "error": 1, "type": "loss of water"}]}

{"reactant": "C=CC/C=C/OCc1ccc(C#N)cc1", "reactions_kcal_mol": [{"product": "C=CC[C@H]1[C@@H]2OCC3=C[C@@H]2C(C#N)=C[C@H]31", "barrier": 73, "reaction_energy": 65, "error": 1}]}

{"reactant": "CS(=O)/C=C/OCO", "reactions_kcal_mol": [{"product": "C=O.CS(=O)CC=O", "barrier": 37, "reaction_energy": 8, "error": 1, "type": "loss of formaldehyde"}, {"product": "C[S+](O)/[C-]=C/OCO", "barrier": 49, "reaction_energy": 36, "error": 1, "type": "[1,3] hydrogen shift"}, {"product": "C=O.CS(=O)/C=C/O", "barrier": 50, "reaction_energy": 15, "error": 1, "type": "loss of formaldehyde"}, {"product": "[CH2-][S+](O)/C=C/OCO", "barrier": 51, "reaction_energy": 29, "error": 1, "type": "[1,3] hydrogen shift"}, {"product": "CS(=O)C(C=O)CO", "barrier": 58, "reaction_energy": -12, "error": 1, "type": "[1,3] shift of a group"}]}

{"reactant": "N#C/C=C/OCc1ccc(N)cc1", "reactions_kcal_mol": [{"product": "N=C=C=COCc1ccc(N)cc1", "barrier": 105, "reaction_energy": 36, "error": 1}]}

{"reactant": "C[Si](C)(C)CO/C=C/S(C)(=O)=O", "reactions_kcal_mol": [{"product": "C=S(=O)(O)/C=C/OC[Si](C)(C)C", "barrier": 63, "reaction_energy": 48, "error": 1, "type": "[1,3] hydrogen shift"}, {"product": "C[Si](C)(C)COC=C=S(C)(=O)O", "barrier": 63, "reaction_energy": 50, "error": 1, "type": "[1,3] hydrogen shift"}, {"product": "C[Si](C)(C)OS(C)(=O)=CC1CO1", "barrier": 77, "reaction_energy": 19, "error": 1}]}

{"reactant": "C#CC/C=C/OCCCO", "reactions_kcal_mol": [{"product": "OCCCO/C=C/C1C=C1", "barrier": 73, "reaction_energy": 17, "error": 1}]}

{"reactant": "CN(C)CO/C=C/S(C)=O", "reactions_kcal_mol": [{"product": "CN(C)CC(C=O)S(C)=O", "barrier": 38, "reaction_energy": -10, "error": 1, "type": "[1,3] shift of a group"}, {"product": "CN(C)CO/C=[C-]/[S+](C)O", "barrier": 53, "reaction_energy": 40, "error": 1, "type": "[1,3] hydrogen shift"}, {"product": "[CH2-][S+](O)/C=C/OCN(C)C", "barrier": 55, "reaction_energy": 31, "error": 1, "type": "[1,3] hydrogen shift"}, {"product": "CN(C)C1OC1[CH-][S+](C)O", "barrier": 73, "reaction_energy": 29, "error": 1}]}

{"reactant": "C=COCCC", "reactions_kcal_mol": [{"product": "C=CC.CC=O", "barrier": 51, "reaction_energy": 7, "error": 1, "type": "loss of acetaldehyde"}, {"product": "C=C.C=COC", "barrier": 92, "reaction_energy": 28, "error": 2, "type": "loss of ethylene"}, {"product": "CC1CCCO1", "barrier": 97, "reaction_energy": -15, "error": 1}, {"product": "C[C@H]1CO[C@@H]1C", "barrier": 98, "reaction_energy": 2, "error": 1}, {"product": "C#C.CCCO", "barrier": 110, "reaction_energy": 35, "error": 1, "type": "loss of acetylene"}]}

{"reactant": "CO/C=C/C(F)(F)F", "reactions_kcal_mol": [{"product": "COC(F)C=C(F)F", "barrier": 64, "reaction_energy": 14, "error": 1, "type": "[1,3] shift of a group"}, {"product": "CC(C=O)C(F)(F)F", "barrier": 76, "reaction_energy": -17, "error": 1, "type": "[1,3] shift of a group"}, {"product": "C#CC(F)(F)F.CO", "barrier": 80, "reaction_energy": 42, "error": 1, "type": "loss of methanol"}, {"product": "COC=C=C(F)F.F", "barrier": 83, "reaction_energy": 47, "error": 1, "type": "loss of hydrogen fluoride"}]}

{"reactant": "CO/C=C/c1ccco1", "reactions_kcal_mol": [{"product": "CO/C=C/C=C=CC=O", "barrier": 77, "reaction_energy": 31, "error": 1}, {"product": "COC=C=C1CC=CO1", "barrier": 99, "reaction_energy": 35, "error": 1, "type": "[1,3] hydrogen shift"}]}

{"reactant": "CC/C=C\\OCC1CC1", "reactions_kcal_mol": [{"product": "C=C1CC1.CCCC=O", "barrier": 55, "reaction_energy": 17, "error": 1}]}

{"reactant": "C=COCS", "reactions_kcal_mol": [{"product": "C=S.CC=O", "barrier": 33, "reaction_energy": 8, "error": 1, "type": "loss of acetaldehyde"}, {"product": "C=CO.C=S", "barrier": 46, "reaction_energy": 17, "error": 1}, {"product": "[CH2-]/[O+]=C/CS", "barrier": 71, "reaction_energy": 50, "error": 2, "type": "[1,4] shift of a group"}, {"product": "C=CS.C=O", "barrier": 72, "reaction_energy": 13, "error": 1, "type": "loss of formaldehyde"}, {"product": "C=COC=S.[H][H]", "barrier": 86, "reaction_energy": 24, "error": 1, "type": "loss of hydrogen"}]}